Computed reactions and their energies (electronic energies, gas phase; reactants and products apart; closed-shell steps only)

**C#CNCN.S=C=C=CCl**
→ NC[NH+]1[C-]=C/C(=C/Cl)C1=S: reaction energy -23.4 ± 0.7 kcal/mol  ([3+2] cycloaddition)

* * *

**CC(=O)OCc1ccco1**
→ C=C1OC=CC1OC(C)=O: reaction energy +15.5 ± 0.4 kcal/mol  ([3,3] sigmatropic shift)
→ C=C(O)OCc1ccco1: reaction energy +28.1 ± 0.4 kcal/mol  ([1,3] hydrogen shift)
→ C=C=O.OCc1ccco1: reaction energy +40.6 ± 0.4 kcal/mol  (loss of ketene)
→ C=O.CC(=O)c1ccco1: reaction energy +29.1 ± 0.4 kcal/mol  (loss of formaldehyde)
→ CC(=O)O/C=C\C=C/C=O: reaction energy +15.4 ± 0.4 kcal/mol
→ C=C1OC[C@H]2OC=C[C@@H]2O1: reaction energy +48.3 ± 0.4 kcal/mol
→ CC(=O)O/C=C1/C=CCO1: reaction energy +16.1 ± 0.4 kcal/mol  ([1,5] hydrogen shift)
→ O=C1C[C@H]2C=C[C@H](CO1)O2: reaction energy +74.2 ± 0.4 kcal/mol
→ COCc1ccco1.[C-]#[O+]: reaction energy +29.4 ± 0.4 kcal/mol  (loss of carbon monoxide)

* * *

**C#C[C@]1([C@H](C)O)NC1=O**
→ C#C[C@H](N=C=O)[C@H](C)O: reaction energy -32.7 ± 0.6 kcal/mol
→ C=C=C1NC1=O.CC=O: reaction energy +24.6 ± 0.6 kcal/mol  (loss of acetaldehyde)
→ CC(O)C1=C=COC1=N: reaction energy +14.0 ± 0.6 kcal/mol  ([3,3] sigmatropic shift)
→ C=C=C(N=C=O)C(C)O: reaction energy -35.2 ± 0.6 kcal/mol
→ C#C/C(=N/C=O)C(C)O: reaction energy -18.2 ± 0.6 kcal/mol
→ C#C[C@]12N[C@@]1(O)O[C@H]2C: reaction energy +15.7 ± 0.6 kcal/mol

* * *

**CCC(CC)(ONC)C(O)=S**
→ CCC(CC)(ONC)C(=O)S: reaction energy -3.3 ± 0.8 kcal/mol  ([1,3] hydrogen shift)

* * *

**C=C(C)C(=C)F.C[C@H](N)[C@H]1CS1**
→ C/C(F)=C(/C)C[C@@H]1S[C@H]1[C@H](C)N: reaction energy -25.1 ± 0.8 kcal/mol  (addition)
→ CC1=C(F)CSC[C@H]([C@H](C)N)C1: reaction energy -32.8 ± 0.8 kcal/mol
→ CC(C)=C(F)C[C@@H]1S[C@H]1[C@H](C)N: reaction energy -24.9 ± 0.8 kcal/mol  (addition)
→ CC1=C(F)C[C@@H]([C@H](C)N)CSC1: reaction energy -32.0 ± 0.8 kcal/mol
→ C/C(F)=C(/C)CC[C@H](N)[C@H]1CS1: reaction energy -21.1 ± 0.8 kcal/mol  (addition)
→ C=C(C)[C@](C)(F)[C@@](C)(N)[C@H]1CS1: reaction energy -23.2 ± 0.8 kcal/mol  (addition)

* * *

**C#CC(S)=C=C(C)F**
→ C#CC(=S)/C=C(\C)F: reaction energy -21.0 ± 0.6 kcal/mol  ([1,3] hydrogen shift)
→ C#CC(=S)C#CC.F: reaction energy +7.3 ± 0.6 kcal/mol  (loss of hydrogen fluoride)
→ C=C(F)C1=C(S)C1=C: reaction energy -1.0 ± 0.6 kcal/mol
→ C=C1SC1=C=C(C)F: reaction energy -3.8 ± 0.6 kcal/mol
→ C#C/C(S)=C\C(=C)F: reaction energy -16.5 ± 0.6 kcal/mol  ([1,3] hydrogen shift)
→ CC#CC(S)=C=CF: reaction energy +0.1 ± 0.6 kcal/mol  ([1,5] shift of a group)